Calculated barriers (gas phase, electronic energies; closed-shell steps only)

reactant: CC1=C[CH:1]([NH2:2])[C:3]([SH:4])=CC1=[O:5]
product: CC(=C/[CH:1]=[NH:2])/C(=C\[CH:3]=[S:4])[OH:5]
bonds: broken C1-C3, N2-H6, S4-H7; formed C3-H7, O5-H6
barrier: 62 ± 2 kcal/mol

reactant: C[C:1]1=[CH:2]C([NH2:3])C(S)=CC1=O
product: C[C@@H:1]1C(=O)C=C(S)[C@@H]2[C@H:2]1[NH:3]2
bonds: broken N3-H4; formed C1-H4, C2-N3
barrier: 79 ± 1 kcal/mol

reactant: NC1[CH:2]=C([CH3:1])C(=O)[CH:4]=[C:3]1S
product: N[C@H]1[C@H:2]2C(=[CH2:1])C(=O)[CH2:4][C@@:3]12S
bonds: broken C1-H5; formed C2-C3, C4-H5
barrier: 90 ± 1 kcal/mol

---

reactant: CC1=C(S)[CH2:1][C:2](=O)[O:3][NH:4]1
product: CC(C(S)=[CH2:1])=[NH:4].O=[C:2]=[O:3]
bonds: broken C1-C2, O3-N4
barrier: 17 ± 1 kcal/mol